Calculated relative energies of isomers, kcal/mol (gas phase, no zero-point energy; best shapes found; from a machine-learned potential)

| isomer | energy |
|---|---|
| C=C(C)C(=O)N(C)N | 0.0 |
| CC(C)=C([O-])[N+](C)=N | 31.9 ± 2.1 |
| C=[N+](N)C([O-])=C(C)C | 36.5 ± 0.6 |
| CN(N)C(O)=C1CC1 | 41.6 ± 0.6 |
| C=C1CC1(O)N(C)N | 46.3 ± 0.6 |

| isomer | energy |
|---|---|
| CC(C)C(=N)CC(F)F | 0.0 |
| CC(C)/C(N)=C/C(F)F | 2.8 ± 0.6 |
| CC(C)/C(N)=C\C(F)F | 4.2 ± 0.6 |